Isomers, calculated energies in kcal/mol (gas phase, electronic energies; best shapes found; ±0.8 kcal/mol)

isomer,energy
C=C1CNS/C(=C(/C)N)C1C,0.0
CC(=N)[C@@]12SNC[C@]1(C)[C@H]2C,8.3
C=CCNS/C(=C/C)C(=C)N,23.1